Calculated reaction energies (gas phase, electronic energies; relative to separate molecules; from a machine-learned potential, ±0.8 kcal/mol)

Start: CC=C=CSC.OC1=NCC1O
1. C/C=C(\CSC)N1CC(O)C1=O; energy change -53 kcal/mol
2. CS/C=C\C(C)N1CC(O)=C1O; energy change -16 kcal/mol
3. C/C=C/[C@H](O[C@H]1CN=C1O)SC; energy change -26 kcal/mol
4. CS/C=C/[C@H](C)O[C@@H]1CN=C1O; energy change -27 kcal/mol